Easiest reactions found, calculated (gas phase, electronic energies; reactants and products apart; closed-shell steps only)

Start: CN(CCl)C(N)=C=CO
* CN(CCl)/C(N)=C/C=O, ΔE -148 ± 3 kJ/mol, Ea = 149 ± 3 kJ/mol
* CN(CCl)C([NH3+])=C=C[O-], ΔE 144 ± 3 kJ/mol, Ea = 159 ± 3 kJ/mol
* C#CC(=N)N(C)CCl.O, ΔE 28 ± 3 kJ/mol, Ea = 162 ± 3 kJ/mol
* C[NH+](CCl)C([NH-])=C=CO, ΔE 147 ± 3 kJ/mol, Ea = 214 ± 3 kJ/mol
* C=NCCl.NC#CCO, ΔE 127 ± 3 kJ/mol, Ea = 254 ± 3 kJ/mol
* CC(=C\O)/C(N)=N/CCl, ΔE -131 ± 3 kJ/mol, Ea = 283 ± 3 kJ/mol


Start: CC(C)=C/N=C/F
* CC1(C)C=NC1F, ΔE 49 ± 2 kJ/mol, Ea = 180 ± 2 kJ/mol
* CC(C)(F)C1C=N1, ΔE 100 ± 2 kJ/mol, Ea = 331 ± 2 kJ/mol


Start: C/C=N\CC(N)(O)OC=N
* C/C=N\CC(N)=O.NC=O, ΔE -58 ± 3 kJ/mol, Ea = 35 ± 3 kJ/mol
* C=CN=C.N=COC(N)O, ΔE 116 ± 3 kJ/mol, Ea = 367 ± 9 kJ/mol


Start: CC(ON)ON.N#C/C=C\Cl
* C[C@@H](ON)ON[C@@H](C#N)CCl, ΔE -79 ± 3 kJ/mol, Ea = 214 ± 3 kJ/mol
* C[C@@H](ON)ON[C@H](C#N)CCl, ΔE -89 ± 3 kJ/mol, Ea = 216 ± 3 kJ/mol
* CC(ON)ONC(=N)/C=C\Cl, ΔE -51 ± 3 kJ/mol, Ea = 234 ± 3 kJ/mol
* CC(ON)(ON)C(Cl)CC#N, ΔE -117 ± 3 kJ/mol, Ea = 347 ± 3 kJ/mol
* N=C=CC(Cl)CC(ON)ON, ΔE 0 ± 3 kJ/mol, Ea = 371 ± 3 kJ/mol